Ring closure (ring of 5): 6 computed examples (electronic energies, gas phase; closed-shell steps only; machine-learned potential, ±0.8 kcal/mol)

(barrier, reaction energy; kcal/mol)
N#Cc1cccnc1C=[N+]=[N-] | N#Cc1cccn2nncc12 | 13.5 | -6.6
OC=C=C=N/C=C\Cl | O/C=C1\[C]N=CC1Cl | 55.4 | +17.3
CC(=O)Oc1cccnc1N=[N+]=[N-] | CC(=O)Oc1cccn2nnnc12 | 19.1 | -2.3
COC(=O)c1cccnc1N=[N+]=[N-] | COC(=O)c1cccn2nnnc12 | 19.4 | -3.9
[N-]=[N+]=Cc1ncccc1O | Oc1cccn2nncc12 | 13.4 | -9.6
CN(C)c1cccnc1C(=O)N=[N+]=[N-] | CN(C)c1cccnc1-c1nnno1 | 18.4 | +11.5